Loss of ethanol, calculated (gas phase, electronic energies; products apart; closed-shell steps only)

(barrier, reaction energy; kJ/mol)
CCOC(O)(F)C(C)(C)N[SiH3] | CC(C)(N[SiH3])C(=O)F.CCO | 186 ± 3 | 48 ± 3
C/C=N/C(C)OCC | C=C/N=C/C.CCO | 314 ± 2 | 83 ± 2
C[C@@H](O)[C@@]1(C)CCN=C1Cl | CC1=C(Cl)N=CC1.CCO | 309 ± 9 | 105 ± 3
CCO/C(CC)=N/S | CC=C=NS.CCO | 382 ± 2 | 164 ± 2
CCOC(N)COC(C)=O | CC(=O)OCC=N.CCO | 248 ± 3 | 74 ± 3
C/C=C(\OCC)C(N)SCN | CC=C=C(N)SCN.CCO | 357 ± 3 | 114 ± 3